Calculated reactions, lowest barriers found (gas phase, no zero-point energy; reactants and products apart)

reactant: CCCC(=N)CCO
product: C=C(N)CCC.C=O
reaction energy: 25.1 ± 0.6 kcal/mol
barrier: 34.3 ± 0.6 kcal/mol

reactant: CCCC(=N)CCO
product: CC/C=C(/N)CCO
reaction energy: 7.7 ± 0.6 kcal/mol
barrier: 92.5 ± 0.6 kcal/mol

reactant: CCCC(=N)CCO
product: C=O.CCCC(C)=N
reaction energy: 21.2 ± 0.6 kcal/mol
barrier: 95.1 ± 0.6 kcal/mol

reactant: CCCC(=N)CCO
product: CCC.N=C=CCO
reaction energy: 35.5 ± 0.6 kcal/mol
barrier: 101.1 ± 0.6 kcal/mol

reactant: CCCC(=N)CCO
product: CCCC#N.CCO
reaction energy: 8.0 ± 0.6 kcal/mol
barrier: 103.5 ± 0.6 kcal/mol

reactant: CCCC(=N)CCO
product: CCC.N#CCCO
reaction energy: 8.6 ± 0.6 kcal/mol
barrier: 104.1 ± 0.6 kcal/mol

---

reactant: C=CCC=N.C=P
product: CPC/C=C/C=N
reaction energy: -35.3 ± 0.5 kcal/mol
barrier: 13.5 ± 0.5 kcal/mol

reactant: C=CCC=N.C=P
product: CPC/C=C\C=N
reaction energy: -32.9 ± 0.5 kcal/mol
barrier: 17.5 ± 0.5 kcal/mol

reactant: C=CCC=N.C=P
product: N=C/C=C\CCP
reaction energy: -27.7 ± 0.5 kcal/mol
barrier: 20.8 ± 0.5 kcal/mol

reactant: C=CCC=N.C=P
product: C=C/C=C/NCP
reaction energy: -20.4 ± 0.5 kcal/mol
barrier: 24.9 ± 0.5 kcal/mol

reactant: C=CCC=N.C=P
product: C=PCCCC=N
reaction energy: -27.4 ± 0.5 kcal/mol
barrier: 27.1 ± 0.5 kcal/mol

reactant: C=CCC=N.C=P
product: C=CC/C=N\PC
reaction energy: -30.7 ± 0.5 kcal/mol
barrier: 29.0 ± 0.5 kcal/mol

reactant: C=CCC=N.C=P
product: C=CC/C=N/PC
reaction energy: -32.2 ± 0.5 kcal/mol
barrier: 29.5 ± 0.5 kcal/mol

reactant: C=CCC=N.C=P
product: C=PC(C)CC=N
reaction energy: -27.6 ± 0.5 kcal/mol
barrier: 33.1 ± 0.5 kcal/mol

---

reactant: C=CO.COCC(C)=N
product: COCC(C)(N)CC=O
reaction energy: -25.6 ± 0.6 kcal/mol
barrier: 17.4 ± 0.6 kcal/mol

reactant: C=CO.COCC(C)=N
product: CO/C=C(/C)NC(C)O
reaction energy: -20.6 ± 0.6 kcal/mol
barrier: 40.8 ± 0.7 kcal/mol

reactant: C=CO.COCC(C)=N
product: C=C(COC)NCCO
reaction energy: -10.2 ± 0.6 kcal/mol
barrier: 48.7 ± 0.6 kcal/mol

---

reactant: C=NC(C)(N)N(N)C=O
product: C=NC(C)=N.[NH3+]/N=C/[O-]
reaction energy: 50.1 ± 0.6 kcal/mol
barrier: 38.5 ± 0.6 kcal/mol

reactant: C=NC(C)(N)N(N)C=O
product: C/C(N)=N\CO/C=N/N
reaction energy: 7.0 ± 0.6 kcal/mol
barrier: 40.5 ± 0.6 kcal/mol

reactant: C=NC(C)(N)N(N)C=O
product: C=N.CC(=N)N(N)C=O
reaction energy: 15.6 ± 0.6 kcal/mol
barrier: 56.5 ± 0.6 kcal/mol

reactant: C=NC(C)(N)N(N)C=O
product: CC1(N)N=COCN1N
reaction energy: 0.1 ± 0.6 kcal/mol
barrier: 70.1 ± 0.6 kcal/mol

---

reactant: CC#CC(=N)Cc1cccs1
product: C=C1CC=CS1.CC#CC#N
reaction energy: 27.7 ± 0.8 kcal/mol
barrier: 53.4 ± 0.8 kcal/mol

reactant: CC#CC(=N)Cc1cccs1
product: CC#CC#N.Cc1cccs1
reaction energy: 7.0 ± 0.8 kcal/mol
barrier: 99.7 ± 0.9 kcal/mol

---

reactant: N=CCC(F)(F)F.c1ccoc1
product: FC(F)(F)/C=C/NC1CC=CO1
reaction energy: -5.3 ± 0.8 kcal/mol
barrier: 43.4 ± 0.8 kcal/mol

reactant: N=CCC(F)(F)F.c1ccoc1
product: FC(F)(F)/C=C/NC1C=COC1
reaction energy: -0.7 ± 0.8 kcal/mol
barrier: 46.5 ± 0.8 kcal/mol

reactant: N=CCC(F)(F)F.c1ccoc1
product: FC(F)(F)C/C=N/C1CC=CO1
reaction energy: -7.8 ± 0.8 kcal/mol
barrier: 49.8 ± 0.8 kcal/mol

reactant: N=CCC(F)(F)F.c1ccoc1
product: FC(F)(F)C/C=N/C1C=CCO1
reaction energy: -4.7 ± 0.8 kcal/mol
barrier: 56.6 ± 2.2 kcal/mol

reactant: N=CCC(F)(F)F.c1ccoc1
product: FC(F)(F)C/C=N\C1CC=CO1
reaction energy: -2.7 ± 0.8 kcal/mol
barrier: 58.6 ± 0.8 kcal/mol

reactant: N=CCC(F)(F)F.c1ccoc1
product: N=C[C@@H]([C@H]1C=CCO1)C(F)(F)F
reaction energy: -1.7 ± 0.8 kcal/mol
barrier: 59.8 ± 0.8 kcal/mol

reactant: N=CCC(F)(F)F.c1ccoc1
product: N=C(CC(F)(F)F)C1C=CCO1
reaction energy: -7.3 ± 0.8 kcal/mol
barrier: 59.9 ± 0.8 kcal/mol

reactant: N=CCC(F)(F)F.c1ccoc1
product: N=C[C@@H]([C@@H]1C=CCO1)C(F)(F)F
reaction energy: -1.6 ± 0.8 kcal/mol
barrier: 61.5 ± 0.8 kcal/mol